Calculated reactions, lowest barriers found (electronic energies, gas phase; products apart; closed-shell steps only; machine-learned potential)

**COCC(=O)CC(=O)C(N)=O**
  COCC1=CC(=O)C(N)(O)O1   Ea = 39.1 ± 0.8 kcal/mol; reaction energy 13.8 ± 0.8 kcal/mol
  CO/C=C1\CC(=O)C(N)(O)O1   Ea = 49.5 ± 0.8 kcal/mol; reaction energy 22.9 ± 0.8 kcal/mol
  C=C(O)CC(=O)C(N)=O.C=O   Ea = 62.8 ± 0.8 kcal/mol; reaction energy 18.7 ± 0.8 kcal/mol
  COCC(=O)/C=C(\O)C(N)=O   Ea = 66.5 ± 0.8 kcal/mol; reaction energy -2.6 ± 0.8 kcal/mol
  CC(=O)C(N)=O.COC=C=O   Ea = 89.6 ± 0.8 kcal/mol; reaction energy 37.5 ± 0.8 kcal/mol
**O=C(CF)CC(=O)CCl**
  C=C(O)CF.O=C=CCl   Ea = 57.2 ± 0.6 kcal/mol; reaction energy 44.1 ± 0.6 kcal/mol
  O=C(/C=C(/O)CCl)CF   Ea = 60.2 ± 0.6 kcal/mol; reaction energy 3.5 ± 0.6 kcal/mol
  OC1(CF)C/C(=C\Cl)O1   Ea = 61.0 ± 0.6 kcal/mol; reaction energy 21.8 ± 0.6 kcal/mol
  C=C(O)CCl.O=C=CF   Ea = 62.3 ± 0.6 kcal/mol; reaction energy 51.0 ± 0.6 kcal/mol
  O=C(/C=C(\O)CF)CCl   Ea = 62.3 ± 0.6 kcal/mol; reaction energy -3.6 ± 0.6 kcal/mol
  O=C(/C=C(/O)CF)CCl   Ea = 63.1 ± 0.6 kcal/mol; reaction energy 2.8 ± 0.6 kcal/mol
  OC1(CCl)C/C(=C/F)O1   Ea = 63.4 ± 0.6 kcal/mol; reaction energy 24.2 ± 0.6 kcal/mol
  O=C(CF)C/C(O)=C\Cl   Ea = 70.1 ± 0.6 kcal/mol; reaction energy 8.9 ± 0.6 kcal/mol
  O=C(CCl)C/C(O)=C\F   Ea = 73.2 ± 0.6 kcal/mol; reaction energy 10.6 ± 0.6 kcal/mol
  CCl.O=C=CC(=O)CF   Ea = 88.2 ± 0.6 kcal/mol; reaction energy 18.6 ± 0.6 kcal/mol
**CC(=O)CC(=O)CC(=O)N(C)C**
  C/C(O)=C/C(=O)CC(=O)N(C)C   Ea = 63.2 ± 0.9 kcal/mol; reaction energy -3.7 ± 0.8 kcal/mol
  CC(=O)C/C(O)=C\C(=O)N(C)C   Ea = 65.2 ± 0.8 kcal/mol; reaction energy 5.5 ± 0.8 kcal/mol
  CC(=O)C/C([O-])=C\C(=O)[NH+](C)C   Ea = 66.8 ± 0.8 kcal/mol; reaction energy 24.6 ± 0.8 kcal/mol
  C=C(O)CC(=O)CC(=O)N(C)C   Ea = 72.5 ± 0.8 kcal/mol; reaction energy 10.8 ± 0.8 kcal/mol
  CC(C)=O.CN(C)C(=O)C=C=O   Ea = 90.7 ± 0.8 kcal/mol; reaction energy 24.9 ± 0.8 kcal/mol
  C=NC.CC(=O)CC(=O)CC=O   Ea = 92.1 ± 0.8 kcal/mol; reaction energy 39.7 ± 0.8 kcal/mol
**N#Cc1ccc(C(=O)CC(=O)C(F)F)cc1**
  N#CC1=C[C@@H]2O[C@@]3(C(F)F)CC(=O)C2=C[C@@H]13   Ea = 85.6 ± 1.2 kcal/mol; reaction energy 76.7 ± 1.1 kcal/mol
**COCC(=O)CC(=O)C(F)F**
  COC/C(O)=C/C(=O)C(F)F   Ea = 59.5 ± 0.8 kcal/mol; reaction energy -3.7 ± 0.8 kcal/mol
  C=C(O)C(F)F.COC=C=O   Ea = 62.3 ± 0.8 kcal/mol; reaction energy 45.9 ± 0.8 kcal/mol
  COCC(=O)/C=C(/O)C(F)F   Ea = 64.5 ± 0.8 kcal/mol; reaction energy 4.8 ± 0.8 kcal/mol
  CO/C=C1/CC(O)(C(F)F)O1   Ea = 66.0 ± 0.8 kcal/mol; reaction energy 21.2 ± 0.8 kcal/mol
  COCC1(O)CC(=C(F)F)O1   Ea = 69.6 ± 0.8 kcal/mol; reaction energy 29.5 ± 0.8 kcal/mol
  CO/C=C(/O)CC(=O)C(F)F   Ea = 71.0 ± 0.8 kcal/mol; reaction energy 11.1 ± 0.8 kcal/mol
  COCC(=O)CC(O)=C(F)F   Ea = 79.2 ± 0.8 kcal/mol; reaction energy 14.2 ± 0.8 kcal/mol
  C.O=CC(=O)CC(=O)C(F)F   Ea = 88.1 ± 2.1 kcal/mol; reaction energy 3.6 ± 0.8 kcal/mol
**O=C(Br)CC(=O)C(F)(F)F**
  Br.O=C=CC(=O)C(F)(F)F   Ea = 43.7 ± 0.7 kcal/mol; reaction energy 18.7 ± 0.7 kcal/mol
  O=C(Br)/C=C(\O)C(F)(F)F   Ea = 64.6 ± 0.7 kcal/mol; reaction energy -4.3 ± 0.7 kcal/mol
  O=C(/C=C(\O)Br)C(F)(F)F   Ea = 65.9 ± 0.7 kcal/mol; reaction energy 3.1 ± 0.7 kcal/mol
  O=C(CBr)C(=O)C(F)(F)F   Ea = 79.6 ± 0.7 kcal/mol; reaction energy 11.8 ± 0.7 kcal/mol
**NCC(=O)CC(=O)CC(=O)O**
  NCC1(O)CC(=O)C=C(O)O1   Ea = 35.6 ± 0.8 kcal/mol; reaction energy 5.4 ± 0.8 kcal/mol
  NCC1=CC(=O)CC(O)(O)O1   Ea = 36.9 ± 0.8 kcal/mol; reaction energy 8.5 ± 0.8 kcal/mol
  N/C=C1/CC(O)(CC(=O)O)O1   Ea = 58.1 ± 0.8 kcal/mol; reaction energy 19.9 ± 0.8 kcal/mol
  NC/C(O)=C/C(=O)CC(=O)O   Ea = 60.2 ± 0.8 kcal/mol; reaction energy -2.9 ± 0.8 kcal/mol
  CC(=O)CC(=O)CN.O=C=O   Ea = 73.7 ± 0.8 kcal/mol; reaction energy -8.2 ± 0.8 kcal/mol
  C=N.O=CCC(=O)CC(=O)O   Ea = 95.5 ± 0.8 kcal/mol; reaction energy 28.2 ± 0.8 kcal/mol
**O=CCC(=O)Cc1ccccc1**
  O=C1C=COC2(C=CC=CC2)C1   Ea = 57.8 ± 0.5 kcal/mol; reaction energy 22.8 ± 0.5 kcal/mol
  O=C1CC2=C[C@@H]3C=C[C@H]2O[C@@H]3C1   Ea = 62.5 ± 0.5 kcal/mol; reaction energy 50.0 ± 0.5 kcal/mol
  O=CC/C(O)=C\c1ccccc1   Ea = 66.9 ± 0.5 kcal/mol; reaction energy 8.3 ± 0.5 kcal/mol
  O=C1C=CO[C@@H]2C=CC=C[C@H]2C1   Ea = 67.4 ± 0.5 kcal/mol; reaction energy 29.8 ± 0.6 kcal/mol
  O=C1CC(=O)C2C=CCC(=C2)C1   Ea = 72.9 ± 0.5 kcal/mol; reaction energy 37.4 ± 0.5 kcal/mol
  O=C1C=COC2C=CCC=C2C1   Ea = 84.0 ± 0.6 kcal/mol; reaction energy 29.2 ± 0.5 kcal/mol
  O=C[C@@H]1C(=O)CC2=CCC=C[C@@H]21   Ea = 85.5 ± 0.6 kcal/mol; reaction energy 20.1 ± 0.5 kcal/mol
  O=CCC(=O)/C=C1/C=CC=CC1   Ea = 90.6 ± 0.6 kcal/mol; reaction energy 26.8 ± 0.5 kcal/mol
**COC(=O)C(=O)CC(=O)C(=O)OC**
  COC(=O)C1=CC(=O)C(O)(OC)O1   Ea = 42.4 ± 0.5 kcal/mol; reaction energy 9.2 ± 0.5 kcal/mol
  COC(=O)CC(=O)C(=O)OC.[C-]#[O+]   Ea = 57.4 ± 0.5 kcal/mol; reaction energy -2.2 ± 0.5 kcal/mol
  COC(=O)C(=O)/C=C(/O)C(=O)OC   Ea = 63.4 ± 0.5 kcal/mol; reaction energy 4.4 ± 0.5 kcal/mol
**CC(C)(C)C(=O)CC(=O)Cl**
  CC(C)(C)C(=O)C=C=O.Cl   Ea = 43.0 ± 0.7 kcal/mol; reaction energy 19.9 ± 0.7 kcal/mol
  CC(C)(C)/C(O)=C/C(=O)Cl   Ea = 56.4 ± 0.7 kcal/mol; reaction energy -4.3 ± 0.7 kcal/mol
  CC1(C)OC1(C)CC(=O)Cl   Ea = 79.8 ± 2.1 kcal/mol; reaction energy 17.1 ± 0.7 kcal/mol
  CC(C)C.O=C=CC(=O)Cl   Ea = 86.2 ± 0.7 kcal/mol; reaction energy 22.1 ± 0.7 kcal/mol
  CC(C)(C)C(=O)CCl.[C-]#[O+]   Ea = 88.5 ± 0.7 kcal/mol; reaction energy 13.1 ± 0.7 kcal/mol
**O=C(O)CC(=O)CC(=O)CCO**
  C=C(O)CC(=O)CCO.O=C=O   Ea = 31.1 ± 0.5 kcal/mol; reaction energy 4.9 ± 0.5 kcal/mol
  O=C1C=C(CCO)OC(O)(O)C1   Ea = 36.6 ± 0.5 kcal/mol; reaction energy 10.9 ± 0.5 kcal/mol
  O=C(O)CC(=O)/C=C(\O)CCO   Ea = 41.1 ± 0.5 kcal/mol; reaction energy 0.9 ± 0.5 kcal/mol
  C=C(O)CC(=O)CC(=O)O.C=O   Ea = 45.3 ± 0.5 kcal/mol; reaction energy 31.6 ± 0.5 kcal/mol
  C=CC(=O)CC(=O)CC(=O)O.O   Ea = 65.1 ± 0.5 kcal/mol; reaction energy 13.9 ± 0.5 kcal/mol
  CC(=O)CC(=O)CCO.O=C=O   Ea = 77.4 ± 0.5 kcal/mol; reaction energy -6.3 ± 0.5 kcal/mol
**Nc1ccc(C(=O)CC(=O)C=O)cc1**
  N=C1C=CC(C(=O)CC(=O)C=O)=CC1   Ea = 80.5 ± 1.0 kcal/mol; reaction energy 29.1 ± 1.0 kcal/mol